Easiest reactions found, calculated (electronic energies, gas phase; products apart; from a machine-learned potential, ±0.6 kcal/mol)

reactant: C=C(C)C(N)ON=N
product: C=C(C)C(N)O.N#N
reaction energy: -71 kcal/mol
barrier: 25 kcal/mol

reactant: C=C(C)C(N)ON=N
product: C/C(=C/N)CNN=O
reaction energy: -4 kcal/mol
barrier: 35 kcal/mol

reactant: C=C(C)C(N)ON=N
product: C=C(C)C=N.NN=O
reaction energy: 13 kcal/mol
barrier: 40 kcal/mol

reactant: C=C(C)C(N)ON=N
product: C=C1CNNOC1N
reaction energy: 7 kcal/mol
barrier: 58 kcal/mol